Isomers by computed energy, eV (gas phase, no zero-point energy; best shapes found; machine-learned potential)

isomer,energy
F[C@@H]1CC[C@@H]1C=S,0.00
F/C=C/C/C=C\S,0.00
FC1CC/C1=C/S,0.05 ± 0.02

---

isomer,energy
CC(=O)CC(=S)C#N,0.00
CC1=NC(=C=S)CO1,0.49 ± 0.09
C=C(C)OC(=S)C#N,0.57 ± 0.09
CC1(N=C=C=S)CO1,2.67 ± 0.09